Computed reactions and their energies (gas phase, electronic energies; reactants and products apart; closed-shell steps only; from a machine-learned potential, ±0.6 kcal/mol)

reactant: FC1=C(F)C1.OC1=CSCC1
product: O=C1CCS[C@H]1[C@]1(F)C[C@H]1F
reaction energy: -70 kcal/mol

reactant: FC1=C(F)C1.OC1=CSCC1
product: OC1=CCS[C@H]1[C@]1(F)C[C@H]1F
reaction energy: -61 kcal/mol

reactant: FC1=C(F)C1.OC1=CSCC1
product: F[C@H]1C[C@]1(F)OC1=CSCC1
reaction energy: -53 kcal/mol

reactant: C=C1ONC(C)C1=C
product: CC1NOC2=C1CC2
reaction energy: 26 kcal/mol

reactant: [BH3-][S+]=C=NC
product: BS/C=N/C
reaction energy: -24 kcal/mol

reactant: [BH3-][S+]=C=NC
product: BS[C]NC
reaction energy: 6 kcal/mol

reactant: [BH3-][S+]=C=NC
product: [BH3-]/[S+]=C/N=C
reaction energy: 14 kcal/mol

reactant: [BH3-][S+]=C=NC
product: [BH3-]/[S+]=C\N=C
reaction energy: 18 kcal/mol

reactant: [BH3-][S+]=C=NC
product: [BH3-][SH+]C1=NC1
reaction energy: 37 kcal/mol

reactant: C=CC(N)N(N)S
product: C=CC(N)N([NH3+])[S-]
reaction energy: 19 kcal/mol

reactant: C=CC(N)N(N)S
product: C/C=C/N.N=NS
reaction energy: 10 kcal/mol

reactant: C=CC(N)N(N)S
product: C[C@H]1SN(N)[C@@H]1N
reaction energy: -6 kcal/mol

reactant: CNC1(OC)NCOC=C1N
product: CNC1=NCOC=C1N.CO
reaction energy: 3 kcal/mol

reactant: CNC1(OC)NCOC=C1N
product: C/N=C1/NCOC=C1N.CO
reaction energy: 14 kcal/mol

reactant: CNC1(OC)NCOC=C1N
product: CN.COC1=NCOC=C1N
reaction energy: 8 kcal/mol

reactant: CNC1(OC)NCOC=C1N
product: C=N.COC1=C(N)COCN1
reaction energy: 22 kcal/mol

reactant: CNC1(OC)NCOC=C1N
product: CO[C@]12NCOC[C@@]1(N)N2C
reaction energy: 16 kcal/mol

reactant: CP/C=C\CO
product: C=C/C=P/C.O
reaction energy: 5 kcal/mol

reactant: CN(CO)C(C)(C)CN
product: C=O.CNC(C)(C)CN
reaction energy: 21 kcal/mol

reactant: CN(CO)C(C)(C)CN
product: C=C(C)N(C)CO.CN
reaction energy: 22 kcal/mol

reactant: CN(CO)C(C)(C)CN
product: C=N.CC(C)N(C)CO
reaction energy: 26 kcal/mol

reactant: C[C@H](F)[C@@](C)(O)[C@]1(N)[BH2-][NH2+]1
product: C[C@H](F)[C@@](C)(O)[C@]1([NH3+])[BH2-]N1
reaction energy: 29 kcal/mol

reactant: O=C(Cl)C#CCCCBr
product: Cl.O=C=C=C=CCCBr
reaction energy: 29 kcal/mol

reactant: O=C(Cl)C#CCCCBr
product: C=C=CC(=O)Cl.C=CBr
reaction energy: 23 kcal/mol

reactant: O=C(Cl)C#CCCCBr
product: Br.C=CCC#CC(=O)Cl
reaction energy: 22 kcal/mol

reactant: O=C(Cl)C#CCCCBr
product: OC(Cl)=C=C=CCCBr
reaction energy: 25 kcal/mol

reactant: O=C(Cl)C#CCCCBr
product: O=C=C(Cl)/C=C\CCBr
reaction energy: 2 kcal/mol

reactant: O=C(Cl)C#CCCCBr
product: ClC1(Br)C#CCCCO1
reaction energy: 36 kcal/mol

reactant: CC/C=C(/NCC)OC
product: CCC=C=NCC.CO
reaction energy: 24 kcal/mol

reactant: CCC(=O)C(F)Cl
product: CC/C(O)=C(\F)Cl
reaction energy: 12 kcal/mol

reactant: CCC(=O)C(F)Cl
product: C/C=C(/O)C(F)Cl
reaction energy: 10 kcal/mol

reactant: CCC(=O)C(F)Cl
product: C[C@H]1C(=O)[C@H]1Cl.F
reaction energy: 38 kcal/mol

reactant: CCC(=O)C(F)Cl
product: C=C.O=CC(F)Cl
reaction energy: 34 kcal/mol

reactant: CCC(=O)C(F)Cl
product: CC=C=O.FCCl
reaction energy: 28 kcal/mol

reactant: CCC(=O)C(F)Cl
product: Cl.O=C1CCC1F
reaction energy: 21 kcal/mol

reactant: C[C@]1(O)[C@H]2CC[C@@H]1C2
product: C=C1[C@H]2CC[C@@H]1C2.O
reaction energy: 20 kcal/mol

reactant: C[C@]1(O)[C@H]2CC[C@@H]1C2
product: CC(=O)C1CCCC1
reaction energy: -22 kcal/mol

reactant: C[C@]1(O)[C@H]2CC[C@@H]1C2
product: C.O=C1[C@H]2CC[C@@H]1C2
reaction energy: 11 kcal/mol